Calculated relative energies of isomers, eV (gas phase, no zero-point energy; best shapes found)

| isomer | energy |
|---|---|
| C=C(C)[Si](C)(C)OC | 0.00 |
| CO[Si@]1(C)CC[C@@H]1C | 0.31 ± 0.02 |
| CCCC[Si]1(C)CO1 | 0.98 ± 0.02 |
| C=[Si](OC)C(C)CC | 1.54 ± 0.02 |

| isomer | energy |
|---|---|
| CC1=C(C(=N)F)COCO1 | 0.00 |
| C/C(COC=O)=C(\F)C=N | 0.21 ± 0.03 |
| C/C(COCO)=C(\F)C#N | 0.57 ± 0.03 |
| CC1(C(F)=C=N)COCO1 | 1.58 ± 0.03 |
| C[C@]1([C@@]2(F)C=N2)COCO1 | 1.65 ± 0.03 |
| C[C@]1([C@]2(F)C=N2)COCO1 | 1.67 ± 0.03 |
| C[C@]12OCO[C@H]1[C@]2(F)C=N | 1.70 ± 0.03 |
| C[C@]12OCO[C@H]1[NH2+][C-]=C2F | 2.56 ± 0.03 |

| isomer | energy |
|---|---|
| C[C@H](CCl)[C@@H]1C=NN=CCO1 | 0.00 |
| C[C@H](CCl)[C@@H]1CN=NC=CO1 | 0.09 ± 0.03 |
| C[C@@H]1[C@H](Cl)N2C[C@@H]1OCC=N2 | 0.31 ± 0.03 |
| C/C(=C\C/N=N\C=C/O)CCl | 0.47 ± 0.03 |
| C[C@H](CCl)[C@@]12CN1N=CCO2 | 0.51 ± 0.03 |
| CC(/C=C/N=N\CC=O)CCl | 0.52 ± 0.03 |
| C/C(=C\C/N=N\CC=O)CCl | 0.59 ± 0.03 |
| CC1C2C[NH+]([N-]C=CO2)C1Cl | 1.08 ± 0.04 |

| isomer | energy |
|---|---|
| O=NOC/C=C\N/C=C/C(F)(F)F | 0.00 |
| C=CC(N/C=C/C(F)(F)F)ON=O | 0.00 |
| C=CC(N/C=C/C(F)(F)F)[N+](=O)[O-] | 0.02 ± 0.04 |
| C=C[C@H]1N[C@@H]2ON1O[C@H]2C(F)(F)F | 0.27 ± 0.04 |

| isomer | energy |
|---|---|
| COC1CCCC(O)=C1C=O | 0.00 |
| COC1CCCC(=O)/C1=C\O | 0.06 ± 0.02 |
| COC1CCC=C(O)/C1=C\O | 0.61 ± 0.02 |
| C=CC(OC)/C(=C/O)C(C)=O | 1.08 ± 0.02 |
| C=CCC(=O)/C(=C/OC)CO | 1.36 ± 0.02 |

| isomer | energy |
|---|---|
| O=C1COCC(F)O1 | 0.00 |
| O=CCOCC(=O)F | 0.41 ± 0.02 |
| O=CC(=O)COCF | 0.91 ± 0.02 |
| O=C1COCC1OF | 3.98 ± 0.02 |